Lowest calculated barriers found (gas phase, electronic energies; products apart; ±0.8 kcal/mol)

# COCO[C@@](C)(O)[C@@H](C)CS
- CC(=O)C(C)CS.COCO: activation energy 44.6 kcal/mol, energy change 5.8 kcal/mol
- CCCS.COCOC(C)=O: activation energy 86.0 kcal/mol, energy change -1.9 kcal/mol